Loss of propene: 12 computed examples (gas phase, electronic energies; products apart; closed-shell steps only; machine-learned potential)

barrier, reaction energy in kcal/mol
C=CCC(C)(N)CN → C=C(N)CN.C=CC: 61.6 ± 0.6, 19.3 ± 0.6
CCCOCC(C)CF → C=CC.CC(CO)CF: 74.1 ± 0.6, 16.4 ± 0.6
CCCC(C)F → C=CC.CCF: 107.9 ± 0.4, 27.1 ± 0.4
CC(=S)COC(C)C → C=CC.CC(=S)CO: 67.8 ± 0.6, 15.9 ± 0.6
CC(C)SSC(N)S → C=CC.NC(S)SS: 71.2 ± 0.6, 27.8 ± 0.6
C=CCC(C)(N)CN → C=CC.CC(=N)CN: 51.5 ± 0.6, 16.2 ± 0.6
C=C(S)N(C)CCC → C/N=C(/C)S.C=CC: 52.5 ± 0.6, 9.4 ± 0.6
C=NC/N=C(/C)CCC → C=CC.C=NC/N=C/C: 84.0 ± 2.1, 26.9 ± 0.6
CC(C)SC#CN → C=CC.NC=C=S: 46.4 ± 0.5, 17.8 ± 0.5
C=CCN(C)NC → C/N=N\C.C=CC: 49.8 ± 0.5, 14.1 ± 0.5
CCCN(C)C(C)Cl → C=CC.CNC(C)Cl: 79.1 ± 0.6, 18.6 ± 0.6
CC(C)N1CCC(CO)C1=O → C=CC.OCC1CCN=C1O: 64.1 ± 0.8, 39.8 ± 0.8